Calculated reaction energies (gas phase, electronic energies; reactants and products apart; closed-shell steps only; from a machine-learned potential, ±4 kJ/mol)

{"reactant": "C=C1OCC[C@H]2O[Si@@H]12", "reactions_kj_mol": [{"product": "C=C[C@H]1O[Si@H]1C(C)=O", "reaction_energy": 6}]}

* * *

{"reactant": "O=C1C=CC(=O)C=C1.O=[N+]([O-])O", "reactions_kj_mol": [{"product": "O=C1C=CC(=O)[C@H]2ON(O)O[C@@H]12", "reaction_energy": 16, "type": "[3+2] cycloaddition"}, {"product": "O=C1C=CC(=O)[C@@H](O)[C@H]1[N+](=O)[O-]", "reaction_energy": -143}, {"product": "O=C1C=CC2(C=C1)OON(O)O2", "reaction_energy": 239, "type": "[3+2] cycloaddition"}, {"product": "O=C1C=CC(=[O+][O-])C=C1.O=NO", "reaction_energy": 245, "type": "substitution at oxygen"}]}